Computed reactions and their energies (gas phase, electronic energies; products apart; from a machine-learned potential, ±0.6 kcal/mol)

Reactions of O=C(C(O)[SiH3])C1CC1

| product | reaction energy (kcal/mol) |
|---|---|
| O=CC(O)([SiH3])C1CC1 | 7.9 |
| O=C(C([OH2+])[SiH2-])C1CC1 | 55.8 |
| O/C([SiH3])=C(/O)C1CC1 | 14.3 |
| O=CC1CC1.O=C[SiH3] | 30.3 |

Reactions of CC[C@]1(CN)C[C@H]1C=S

| product | reaction energy (kcal/mol) |
|---|---|
| CC/C(=C/N)C/C=C\S | -7.9 |
| CCC1(CN)C/C1=C/S | 12.0 |